Substituent effects on [R][SiH2]Cl with pyrrole, computed (gas phase, no zero-point energy; relative to separate molecules; lowest routes found; ±0.6 kcal/mol)

R = mercapto: S[SiH2]Cl.c1cc[nH]c1 → S[SiH](Cl)n1cccc1.[H][H]

barrier, kcal/mol
F[SiH2]Cl.c1cc[nH]c1 → F[SiH](Cl)n1cccc1.[H][H]: 51.1
[SiH3]Cl.c1cc[nH]c1 → Cl[SiH2]n1cccc1.[H][H]: 50.1
O[SiH2]Cl.c1cc[nH]c1 → O[SiH](Cl)n1cccc1.[H][H]: 51.0
NC[SiH2]Cl.c1cc[nH]c1 → NC[SiH](Cl)n1cccc1.[H][H]: 50.0
CC(=O)[SiH2]Cl.c1cc[nH]c1 → CC(=O)[SiH](Cl)n1cccc1.[H][H]: 50.0
Cl[SiH2]C1CC1.c1cc[nH]c1 → Cl[SiH](C1CC1)n1cccc1.[H][H]: 50.1
S[SiH2]Cl.c1cc[nH]c1 → S[SiH](Cl)n1cccc1.[H][H]: 47.9
FC(F)[SiH2]Cl.c1cc[nH]c1 → FC(F)[SiH](Cl)n1cccc1.[H][H]: 49.8
Cl[SiH2]Br.c1cc[nH]c1 → Cl[SiH](Br)n1cccc1.[H][H]: 50.4